Easiest reactions found, calculated (electronic energies, gas phase; relative to separate molecules; products apart, ions in contact; closed-shell steps only)

Reactant: C/N=C(\CO)C(N)CN
Product: C=NC(=C)C(N)CN.O
Barrier: 2.79 ± 0.03 eV
Reaction energy: 0.62 ± 0.03 eV

Reactant: C/N=C(\CO)C(N)CN
Product: CN/C(CO)=C(/N)CN
Barrier: 2.96 ± 0.03 eV
Reaction energy: 0.22 ± 0.03 eV

Reactant: C/N=C(\CO)C(N)CN
Product: CN[C@]1([C@@H](N)CN)CO1
Barrier: 3.06 ± 0.03 eV
Reaction energy: 0.58 ± 0.03 eV

Reactant: C/C=C(\Cl)[NH+](N)/C([O-])=N/CC=S
Product: C/C=C(\Cl)N(N)/C(O)=N/CC=S
Barrier: 1.03 ± 0.04 eV
Reaction energy: -0.63 ± 0.04 eV

Reactant: C/C=C\CO[N+](=O)[O-]
Product: C=CC(C)O[N+](=O)[O-]
Barrier: 1.54 ± 0.03 eV
Reaction energy: -0.09 ± 0.02 eV

Reactant: C/C=C\CO[N+](=O)[O-]
Product: C/C=C\C=O.O=NO
Barrier: 1.89 ± 0.03 eV
Reaction energy: -0.92 ± 0.02 eV

Reactant: C/C=C\CO[N+](=O)[O-]
Product: C=CC=C.O=[N+]([O-])O
Barrier: 2.29 ± 0.02 eV
Reaction energy: 0.58 ± 0.02 eV

Reactant: C/C=C\CO[N+](=O)[O-]
Product: C=C=CC.O=[N+]([O-])O
Barrier: 2.61 ± 0.03 eV
Reaction energy: 1.14 ± 0.02 eV

Reactant: C/C=C\CO[N+](=O)[O-]
Product: C/C=C\ON=O.C=O
Barrier: 3.01 ± 0.09 eV
Reaction energy: -0.27 ± 0.02 eV

Reactant: C=CC(O)(O)C/C=C(/N)O
Product: NC(=O)C1CCC(O)(O)C1
Barrier: 1.94 ± 0.03 eV
Reaction energy: -1.48 ± 0.03 eV

Reactant: C=CC(O)(O)C/C=C(/N)O
Product: C=CC(=O)C/C=C(/N)O.O
Barrier: 2.37 ± 0.03 eV
Reaction energy: 0.38 ± 0.03 eV

Reactant: CC(N)=C=CS.ON=C=CBr
Product: CC(=[NH2+])C(=C/S)/C(=C/Br)[N-]O
Barrier: 0.53 ± 0.04 eV
Reaction energy: -0.79 ± 0.09 eV

Reactant: CC(N)=C=CS.ON=C=CBr
Product: CC(=N)/C(=C/S)C(Br)C#N.O
Barrier: 0.85 ± 0.03 eV
Reaction energy: -4.00 ± 0.03 eV

Reactant: CC(N)=C=CS.ON=C=CBr
Product: CC(=[NH2+])/C(=C/S)C(Br)C#N.[OH-]
Barrier: 1.08 ± 0.03 eV
Reaction energy: -0.86 ± 0.09 eV

Reactant: CC(N)=C=CS.ON=C=CBr
Product: CC(N)(/C=C/S)N(O)C#CBr
Barrier: 1.15 ± 0.03 eV
Reaction energy: -0.65 ± 0.03 eV

Reactant: O=[N+]([O-])CS(=O)(=O)Cl
Product: O=S(=O)(Cl)/C=[N+](/[O-])O
Barrier: 2.40 ± 0.02 eV
Reaction energy: 0.51 ± 0.02 eV

Reactant: O=[N+]([O-])CS(=O)(=O)Cl
Product: O=S(=O)(Cl)/C=[N+](\[O-])O
Barrier: 2.45 ± 0.02 eV
Reaction energy: 0.50 ± 0.02 eV

Reactant: O=[N+]([O-])CS(=O)(=O)Cl
Product: Cl.O=[N+]([O-])C=S(=O)=O
Barrier: 2.59 ± 0.03 eV
Reaction energy: 1.61 ± 0.03 eV

Reactant: O=[N+]([O-])CS(=O)(=O)Cl
Product: O=NOCS(=O)(=O)Cl
Barrier: 2.85 ± 0.02 eV
Reaction energy: -0.24 ± 0.02 eV

Reactant: O=[N+]([O-])CS(=O)(=O)Cl
Product: O=[N+]([O-])S(=O)(=O)CCl
Barrier: 2.97 ± 0.03 eV
Reaction energy: 0.35 ± 0.03 eV

Reactant: N=C1CSSC1N
Product: N=CC(=N)CSS
Barrier: 2.01 ± 0.02 eV
Reaction energy: 0.49 ± 0.02 eV

Reactant: N=C1CSSC1N
Product: N=C1CS[NH2+]C1[S-]
Barrier: 2.57 ± 0.09 eV
Reaction energy: 1.63 ± 0.02 eV

Reactant: N=C1CSSC1N
Product: N=C(C=S)C(N)S
Barrier: 2.95 ± 0.02 eV
Reaction energy: 0.87 ± 0.02 eV

Reactant: N=C1CSSC1N
Product: N[C-]1[S+]2SCC12N
Barrier: 3.00 ± 0.02 eV
Reaction energy: 1.80 ± 0.02 eV

Reactant: NC[C@H]1CC(=S)[C@@H]1N
Product: N=CC(=S)CCCN
Barrier: 3.88 ± 0.02 eV
Reaction energy: -0.23 ± 0.02 eV